Computed reactions, easiest found (gas phase, no zero-point energy; reactants and products apart; closed-shell steps only; from a machine-learned potential)

reaction, reaction energy, barrier (kcal/mol)
O=C[SiH3].c1cc[nH]c1>>[SiH3][C@@H]1O[C@H]2C=C[C@@H]1N2  6.0 ± 0.6  19.9 ± 0.6
O=C[SiH3].c1cc[nH]c1>>O[C@@H]([SiH3])[C@H]1C=CN=C1  -1.4 ± 0.6  31.9 ± 0.6
O=C[SiH3].c1cc[nH]c1>>O=C[SiH2]C1C=CCN1  -0.2 ± 0.6  34.6 ± 0.6
O=C[SiH3].c1cc[nH]c1>>OC([SiH3])n1cccc1  -17.2 ± 0.6  44.0 ± 0.6
O=C[SiH3].c1cc[nH]c1>>O=C([SiH3])C1C=CCN1  -5.3 ± 0.6  48.0 ± 0.6
O=C[SiH3].c1cc[nH]c1>>O=C([SiH3])C1CC=CN1  -7.6 ± 0.6  50.0 ± 0.7
O=C[SiH3].c1cc[nH]c1>>[SiH3]COC1C=CN=C1  11.0 ± 0.6  58.8 ± 0.7
O=C1ONC(=O)C(Br)O1>>O=C1ON=C(O)C(Br)O1  3.3 ± 0.6  48.0 ± 0.6
O=C1ONC(=O)C(Br)O1>>O=CC(=O)NOC(=O)Br  7.4 ± 0.6  48.9 ± 0.6
O=C1ONC(=O)C(Br)O1>>O=C1ONC(C(=O)Br)O1  -0.9 ± 0.6  67.8 ± 0.6
O=C1ONC(=O)C(Br)O1>>O=C1ONC(O)=C(Br)O1  21.8 ± 0.6  70.1 ± 0.6
O=C1ONC(=O)C(Br)O1>>O=C1[C@@H](Br)O[C@]2(O)ON12  27.2 ± 0.6  74.1 ± 0.6
O=C1ONC(=O)C(Br)O1>>O=C1[C@@H](Br)O[C@@]2(O)ON12  26.6 ± 0.6  74.4 ± 0.7
O=C1ONC(=O)C(Br)O1>>O=CONC(=O)C(=O)Br  1.6 ± 0.6  84.4 ± 0.7
BO.CC(C)c1ccco1>>CC(C)C1=CCC(BO)O1  -16.7 ± 0.7  25.2 ± 0.7
BO.CC(C)c1ccco1>>CC(C)[C@@H]1C=C[C@@H](BO)O1  -12.9 ± 0.7  31.7 ± 0.7
BO.CC(C)c1ccco1>>BOC1(C(C)C)CC=CO1  -1.7 ± 0.7  48.1 ± 0.7
BO.CC(C)c1ccco1>>BOC1C=C(C(C)C)OC1  1.8 ± 0.7  49.6 ± 0.7
ClC1ON2ON=C12>>O=NC1=NOC1Cl  -48.1 ± 2.1  5.5 ± 0.6
ClC1ON2ON=C12>>N#CN=O.O=CCl  -81.4 ± 0.5  12.8 ± 2.1
CCC=O.Nc1ccccc1>>CCC(O)Nc1ccccc1  -12.5 ± 0.8  32.3 ± 0.8
O=CC1CC1.c1ccncc1>>C1=C[C@@H]2N=C[C@H]1[C@@H](C1CC1)O2  16.7 ± 0.8  36.9 ± 0.8
O=CC1CC1.c1ccncc1>>C1=C[C@@H]2N=C[C@H]1[C@H](C1CC1)O2  17.5 ± 0.8  37.2 ± 0.8
O=CC1CC1.c1ccncc1>>C1=C[C@@H]2N=C[C@H]1O[C@@H]2C1CC1  18.8 ± 0.8  39.4 ± 0.8
O=CC1CC1.c1ccncc1>>O=C(C1CC1)C1C=CCC=N1  4.2 ± 0.8  52.0 ± 0.8
O=CC1CC1.c1ccncc1>>O=C(C1C=CCN=C1)C1CC1  4.8 ± 0.8  55.4 ± 0.9
O=CC1CC1.c1ccncc1>>O=C(C1CC1)N1C=CCC=C1  -7.9 ± 0.8  65.5 ± 0.8
O=CC1CC1.c1ccncc1>>C1=CCC(OC=C2CC2)N=C1  35.3 ± 0.8  70.6 ± 0.8
O=CC1CC1.c1ccncc1>>C1=CN=CC(OC=C2CC2)C1  39.1 ± 0.8  71.8 ± 0.8
C=CO.CN(C)C=O>>CN(C)C(O)CC=O  -5.3 ± 0.6  20.3 ± 0.6
C=CO.CN(C)C=O>>CC=O.CN(C)C=O  -9.3 ± 0.6  31.7 ± 0.6
C=CO.CN(C)C=O>>C=COC=O.CNC  12.7 ± 0.6  33.5 ± 0.6
C=CO.CN(C)C=O>>CN(C)COCC=O  6.8 ± 0.6  65.8 ± 0.6
C=CO.CN(C)C=O>>CN(C)C(O)/C=C/O  2.9 ± 0.6  68.7 ± 0.6
CN(C)C=O.P>>CN(C)C(O)P  6.0 ± 0.4  45.2 ± 0.5
CN(C)C=O.P>>CN(C)COP  -2.8 ± 0.4  61.8 ± 0.5
CN(C)C=O.P>>C=O.CN(C)P  20.5 ± 0.4  65.7 ± 0.4
CN(C)C=O.P>>CN(C)C(=O)P.[H][H]  12.3 ± 0.4  82.9 ± 0.4
BO.O=COc1ccccc1>>OBOCOc1ccccc1  -41.7 ± 0.8  17.9 ± 0.8
BO.O=COc1ccccc1>>C=O.OBOc1ccccc1  -25.3 ± 0.8  24.4 ± 0.8
BO.O=COc1ccccc1>>BOC=O.Oc1ccccc1  5.3 ± 0.8  43.9 ± 0.8
BO.O=COc1ccccc1>>BOC1C=C(OC=O)C=CC1  20.7 ± 0.8  64.8 ± 0.8
BO.O=COc1ccccc1>>BOC1CC=CC=C1OC=O  18.9 ± 0.8  66.8 ± 0.8
C1=CCC=C1.C=Cc1ccco1>>C1=C[C@@H]2C[C@H]1C[C@@H]2c1ccco1  -25.2 ± 0.5  16.3 ± 0.5
C1=CCC=C1.C=Cc1ccco1>>C1=C[C@@H]2C[C@H]1C[C@H]2c1ccco1  -25.3 ± 0.5  18.0 ± 0.5
C1=CCC=C1.C=Cc1ccco1>>C1=C[C@@H]2CC=C3OC=C[C@H]3[C@@H]2C1  -20.4 ± 0.5  28.2 ± 0.5
C1=CCC=C1.C=Cc1ccco1>>C=C(c1ccco1)C1C=CCC1  -20.7 ± 0.5  46.1 ± 0.5
C1=CCC=C1.C=Cc1ccco1>>C=Cc1occc1C1C=CCC1  -20.8 ± 0.5  47.6 ± 0.5
C1=CCC=C1.O=CBr>>Br[C@@H]1O[C@H]2C=C[C@@H]1C2  -7.8 ± 0.6  18.8 ± 0.6
C1=CCC=C1.O=CBr>>Br[C@@H]1O[C@@H]2C=C[C@H]1C2  -6.7 ± 0.6  19.2 ± 0.6
C1=CCC=C1.O=CBr>>O=C[C@@H]1C=C[C@H](Br)C1  -18.1 ± 0.6  26.0 ± 0.6
C1=CCC=C1.O=CBr>>O=C(Br)C1C=CCC1  -27.8 ± 0.6  30.3 ± 0.6
C1=CCC=C1.O=CBr>>OC(Br)C1C=CC=C1  -13.1 ± 0.6  33.2 ± 0.6
C1=CCC=C1.O=CBr>>BrCOC1C=CC=C1  2.1 ± 0.6  46.8 ± 0.6
C1=CCC=C1.O=CBr>>Br[C@@H]1O[C@@H]2CC=C[C@H]12  -2.3 ± 0.6  49.3 ± 0.6
CS.[SiH3]c1ccco1>>CSC1([SiH3])C=CCO1  0.5 ± 0.6  37.4 ± 0.6
CS.[SiH3]c1ccco1>>CS[C@@H]1C=C[C@@H]([SiH3])O1  0.5 ± 0.6  39.6 ± 0.6
CS.[SiH3]c1ccco1>>CS[C@@H]1C=CO[C@H]1[SiH3]  -0.6 ± 0.6  45.2 ± 0.6
CS.[SiH3]c1ccco1>>CSC1C=C([SiH3])OC1  -5.0 ± 0.6  46.4 ± 0.6
CS.[SiH3]c1ccco1>>CSC1CC=C([SiH3])O1  -5.9 ± 0.6  53.5 ± 0.6
CS.[SiH3]c1ccco1>>[SiH3]C1(CS)C=CCO1  0.5 ± 0.6  62.7 ± 0.6
CS.[SiH3]c1ccco1>>[SiH3][C@@H]1C=C[C@@H](CS)O1  0.2 ± 0.6  72.3 ± 0.6